Lowest calculated barriers found (electronic energies, gas phase; reactants and products apart; machine-learned potential, ±0.4 kcal/mol)

CS.O=CC=O
  CSC(O)C=O   barrier 32.7 kcal/mol, energy change -21.7 kcal/mol
  CSC(=O)C=O.[H][H]   barrier 60.7 kcal/mol, energy change -1.3 kcal/mol